Reactions found by calculation (gas phase, no zero-point energy; products apart; closed-shell steps only; ±0.4 kcal/mol)

reactant: C=C[C:1]#C[CH2:2][CH:3](OC)[CH3:4]
product: C=C[CH:1]=C=[CH2:2].CO[CH:3]=[CH2:4]
bonds: broken C2–C3, C4–H5; formed C1–H5
barrier: 63.4 kcal/mol
reaction energy: 23.4 kcal/mol

reactant: C=C[C:1]#[C:2][CH2:3]C(C)OC
product: C=C[C:1]1=[CH:2][C@H:3]1[C@@H](C)OC
bonds: broken C3–H4; formed C1–C3, C2–H4
barrier: 75.4 kcal/mol
reaction energy: 17.9 kcal/mol